Calculated reaction path (gas phase, no zero-point energy; ±0.6 kcal/mol)

NOC1=NC(=S)OC1 → NOC(C=O)N=C=S

12
reactant, positions in Å
N 2.04 0.71 -1.25
O 1.23 -0.46 -0.95
C 0.25 -0.21 -0.12
N -0.08 0.94 0.35
C -1.18 0.71 1.19
S -2.00 1.82 2.02
O -1.50 -0.62 1.22
C -0.60 -1.33 0.38
H 1.96 0.76 -2.26
H 1.50 1.49 -0.88
H -0.03 -2.05 0.96
H -1.15 -1.83 -0.41

12
transition state, 59.0 kcal/mol above the reactant
N 2.03 0.38 -1.07
O 0.78 -0.32 -1.30
C 0.03 -0.20 -0.19
N -0.24 1.00 0.39
C -1.26 0.86 1.22
S -2.09 1.75 2.26
O -1.70 -0.69 1.10
C -0.90 -1.19 0.23
H 2.50 0.23 -1.96
H 1.76 1.36 -1.05
H 0.50 -1.01 0.70
H -0.96 -2.22 -0.09

12
product, 9.6 kcal/mol relative to the reactant
N 1.86 0.35 -1.19
O 0.58 -0.29 -1.16
C 0.15 -0.34 0.16
N -0.27 0.95 0.62
C -1.03 1.39 1.44
S -1.95 2.13 2.47
O -1.98 -1.21 0.86
C -1.00 -1.35 0.18
H 2.30 -0.08 -2.00
H 1.65 1.31 -1.46
H 0.96 -0.70 0.80
H -0.83 -2.23 -0.45

Bond lengths, start to saddle to product (Å; atoms in order): C5-O7 1.37, 1.61, 2.83; C8-H11 1.09, 1.49, 2.15; C3-H11 2.16, 1.29, 1.10


CO/C(=C(/C)O)C(C)N → CO[C@H](C(C)=O)[C@@H](C)N

22
reactant, positions in Å
C 1.91 -1.56 -0.39
O 1.08 -0.98 0.62
C -0.02 -0.31 0.08
C -1.12 -1.04 -0.17
C -2.42 -0.57 -0.72
O -1.13 -2.38 0.10
C 0.11 1.18 0.02
C -0.10 1.78 1.41
N 1.41 1.53 -0.56
H 2.75 -2.02 0.13
H 1.37 -2.32 -0.96
H 2.27 -0.79 -1.08
H -3.21 -0.74 0.01
H -2.67 -1.14 -1.61
H -2.39 0.48 -0.97
H -0.33 -2.57 0.61
H -0.65 1.56 -0.65
H 0.02 2.87 1.38
H 0.63 1.37 2.11
H -1.10 1.55 1.79
H 2.14 1.25 0.08
H 1.48 2.54 -0.64

22
transition state, 70.0 kcal/mol above the reactant
C 1.79 -1.84 -0.25
O 1.08 -1.03 0.73
C -0.23 -0.33 0.27
C -1.08 -1.16 -0.53
C -2.35 -0.52 -1.06
O -0.91 -2.37 -0.69
C 0.02 1.15 0.18
C -0.06 1.83 1.54
N 1.30 1.37 -0.51
H 2.72 -2.12 0.24
H 1.19 -2.70 -0.52
H 1.97 -1.20 -1.10
H -3.19 -0.97 -0.53
H -2.44 -0.79 -2.11
H -2.40 0.55 -0.96
H 0.11 -1.23 1.26
H -0.75 1.56 -0.46
H 0.13 2.90 1.45
H 0.68 1.41 2.22
H -1.05 1.69 1.99
H 2.06 1.12 0.12
H 1.41 2.36 -0.70

22
product, -6.0 kcal/mol relative to the reactant
C 1.70 -1.56 0.36
O 0.42 -1.47 0.98
C -0.51 -0.60 0.40
C -0.98 -1.05 -0.99
C -2.04 -0.21 -1.64
O -0.54 -2.05 -1.51
C -0.13 0.89 0.41
C 0.40 1.30 1.78
N 0.75 1.21 -0.72
H 2.34 -0.73 0.67
H 2.14 -2.48 0.70
H 1.62 -1.58 -0.73
H -2.80 0.10 -0.92
H -2.50 -0.78 -2.45
H -1.57 0.68 -2.05
H -1.39 -0.70 1.05
H -1.06 1.43 0.23
H 0.60 2.37 1.80
H 1.33 0.77 2.01
H -0.31 1.07 2.56
H 1.68 0.84 -0.57
H 0.85 2.22 -0.79

Changing bonds at start, saddle and product (Å; atoms numbered as listed): O6-H16 0.96, 2.48, 3.02; C3-H16 2.33, 1.38, 1.10


O=C1C=CC2(CCS2)C1=O → [O-]C1=C(O)C2(C=C1)CC=[S+]2 ([1,5] hydrogen shift)

16
reactant, positions in Å
O -1.75 -2.44 1.78
C -1.20 -1.79 0.93
C -0.94 -2.13 -0.48
C -0.32 -1.11 -1.10
C -0.09 0.08 -0.23
C 1.25 0.83 -0.24
C 0.66 2.24 -0.20
S -0.97 1.61 -0.76
C -0.55 -0.40 1.13
O -0.39 0.15 2.19
H -1.23 -3.07 -0.92
H -0.02 -1.10 -2.14
H 1.91 0.57 0.59
H 1.76 0.65 -1.19
H 0.59 2.65 0.80
H 1.10 2.97 -0.88

16
transition state, 69.2 kcal/mol above the reactant
O -0.75 -2.31 2.03
C -0.67 -1.63 1.02
C -0.71 -2.11 -0.40
C -0.55 -1.09 -1.26
C -0.32 0.19 -0.52
C 1.14 0.77 -0.43
C 0.62 2.11 -0.05
S -0.91 1.89 -0.95
C -0.60 -0.17 0.90
O -0.58 0.74 1.79
H -0.83 -3.15 -0.65
H -0.51 -1.16 -2.34
H 1.79 0.25 0.28
H 1.57 0.73 -1.43
H -0.05 1.58 1.31
H 1.16 3.05 -0.03

16
product, 54.2 kcal/mol relative to the reactant
O -1.42 -2.32 1.91
C -1.01 -1.64 0.98
C -0.91 -2.05 -0.45
C -0.39 -1.05 -1.19
C -0.08 0.14 -0.34
C 1.30 0.85 -0.45
C 0.71 2.23 -0.49
S -0.92 1.74 -0.84
C -0.49 -0.30 1.01
O -0.38 0.44 2.11
H -1.22 -3.02 -0.80
H -0.21 -1.06 -2.25
H 1.97 0.63 0.38
H 1.81 0.57 -1.38
H -0.13 1.34 1.85
H 1.15 3.18 -0.76

Changing bonds at start, saddle and product (Å; atoms numbered as listed): C7-H15 1.09, 1.60, 2.64; O10-H15 3.02, 1.11, 0.97